Partners for O=C1C=C([SiH3])C(=O)O1: lowest calculated barriers found (electronic energies, gas phase; reactants and products apart; ±0.03 eV)

| partner | products | barrier (eV) | reaction energy (eV) |
|---|---|---|---|
| ethanol | CCO[SiH3].O=C1C=CC(=O)O1 | 1.36 | -0.86 |
| isoprene | CC1=CC[C@]2([SiH3])C(=O)OC(=O)[C@@H]2C1 | 0.52 | -1.81 |
| hydrogen sulfide | O=C=C([SiH3])C(S)C(=O)O | 1.52 | 0.02 |
| hydrazine | NNC(=O)/C([SiH3])=C\C(=O)O | 0.92 | -0.80 |
| ammonia | NC(=O)/C([SiH3])=C\C(=O)O | 1.14 | -0.56 |
| dimethylamine | CN(C)C(=O)/C([SiH3])=C\C(=O)O | 0.61 | -0.76 |